Computed reactions and their energies (electronic energies, gas phase; products apart; from a machine-learned potential, ±0.8 kcal/mol)

From [N-]=[N+]=NC(=O)Cc1ccccc1

| product | reaction energy (kcal/mol) | kind |
|---|---|---|
| N#N.O=C=NCc1ccccc1 | -52.3 | loss of nitrogen |
| O=C=Cc1ccccc1.[N-]=[N+]=N | 32.0 |  |